Calculated start, saddle point and product (electronic energies, gas phase; from a machine-learned potential, ±0.6 kcal/mol)

C=C(C)CBC(=S)NC → C=C(C)CBN(C)C=S

Reactant (Å):
C -1.887 -0.018 0.250
C -1.308 -1.199 0.534
C -1.504 -1.888 1.850
C -0.298 -1.812 -0.413
B 0.679 -0.676 -0.017
C 0.982 0.555 -0.972
S 0.568 0.591 -2.578
N 1.641 1.565 -0.384
C 2.031 2.778 -1.064
H -1.734 0.463 -0.705
H -2.554 0.453 0.960
H -0.543 -2.076 2.329
H -2.123 -1.299 2.524
H -1.980 -2.857 1.692
H -0.044 -2.821 -0.105
H -0.607 -1.765 -1.452
H 1.214 -0.678 1.055
H 1.862 1.463 0.592
H 1.155 3.269 -1.487
H 2.707 2.550 -1.887
H 2.522 3.437 -0.351

Transition state (Å), 74 kcal/mol above it:
C -2.028 0.026 0.444
C -1.365 -1.124 0.645
C -1.480 -1.906 1.917
C -0.372 -1.636 -0.383
B 0.689 -0.583 0.028
C 0.979 0.731 -0.854
S 0.332 0.912 -2.423
N 2.003 1.519 -0.303
C 2.486 2.536 -1.187
H -1.932 0.567 -0.490
H -2.709 0.412 1.190
H -0.496 -2.067 2.359
H -2.111 -1.398 2.643
H -1.904 -2.889 1.709
H -0.107 -2.667 -0.165
H -0.736 -1.523 -1.400
H 1.275 -0.663 1.060
H 0.461 1.450 -0.076
H 1.646 3.084 -1.641
H 2.981 2.059 -2.042
H 3.164 3.198 -0.660

Product (Å), at -21 kcal/mol:
C -1.467 -0.789 0.804
C -0.225 -1.067 1.209
C 0.067 -2.249 2.085
C 0.982 -0.240 0.820
B 0.629 1.173 0.234
C -0.017 2.660 -1.558
S -0.462 3.100 -3.058
N 0.279 1.386 -1.132
C 0.180 0.319 -2.121
H -1.691 0.060 0.171
H -2.297 -1.418 1.094
H 0.488 -1.922 3.036
H -0.831 -2.831 2.286
H 0.807 -2.900 1.617
H 1.601 -0.113 1.713
H 1.591 -0.833 0.129
H 0.621 2.146 0.922
H 0.077 3.390 -0.761
H 0.868 0.505 -2.943
H -0.829 0.289 -2.530
H 0.406 -0.628 -1.644

Bond lengths, start to saddle to product (Å; atoms in order): B5-C6 1.59, 1.61, 2.42; N8-H18 1.01, 1.56, 2.05; B5-N8 2.47, 2.50, 1.42; C6-H18 2.01, 1.18, 1.09